Calculated start, saddle point and product (gas phase, no zero-point energy; ±1.2 kJ/mol)

C=C(C)[C@@]12C[C@@H]1O2 → C=CC(=O)C(=C)C

Start (Å)
C 0.6 0.5 1.9
C 0.0 -0.1 0.8
C -1.1 -1.1 0.9
C 0.5 0.3 -0.5
C 0.3 -0.3 -1.9
C 0.2 1.2 -1.6
O 1.4 1.3 -0.9
H 0.3 0.2 2.9
H 1.5 1.1 1.8
H -2.0 -0.7 0.4
H -0.8 -2.0 0.4
H -1.4 -1.3 1.9
H -0.6 -0.8 -2.1
H 1.2 -0.5 -2.5
H -0.6 2.0 -1.7

Saddle point (Å), 84 kJ/mol above the start
C 0.8 0.2 1.9
C 0.0 -0.1 0.8
C -1.2 -0.9 0.8
C 0.5 0.5 -0.5
C 0.3 -0.2 -1.9
C -0.2 1.1 -1.6
O 1.4 1.4 -0.6
H 0.5 -0.2 2.9
H 1.6 0.8 1.8
H -2.0 -0.4 0.3
H -1.0 -1.9 0.3
H -1.5 -1.2 1.8
H -0.4 -1.1 -1.8
H 1.2 -0.4 -2.6
H -0.3 2.0 -2.1

Product (Å), -221 kJ/mol from the start
C 0.8 -0.1 1.9
C -0.0 0.1 0.9
C -1.4 -0.4 0.7
C 0.5 1.0 -0.2
C 0.3 -0.7 -2.0
C 0.4 0.6 -1.7
O 1.1 2.1 0.0
H 0.4 -0.7 2.7
H 1.8 0.3 2.0
H -2.1 0.4 0.5
H -1.5 -1.1 -0.0
H -1.7 -0.8 1.7
H 0.3 -1.5 -1.3
H 0.3 -0.9 -3.1
H 0.5 1.4 -2.4

Bond lengths, start to saddle to product (Å; atoms in order): C4–C5 1.51, 1.63, 2.49; C6–O7 1.45, 1.97, 2.33